Isomers, calculated energies in kJ/mol (electronic energies, gas phase; best shapes found)

C/C(=C/CO)SC(C)C < CC(=S)CCOC(C)C < CC(C)SC1(C)CCO1
0, 8 ± 3, 29 ± 3

---

C=C(Cl)N(S)COCC < C=C(Cl)N(CS)OCC < CCO/[N+](C[S-])=C(/C)Cl < C=C(Cl)[NH+](C[S-])OCC
0, 89 ± 3, 176 ± 3, 231 ± 3

---

C/C=C1\C(=O)CCCC1F < C=CC1=C(O)CCCC1F < C/C=C1\C(O)=CCCC1F < C=CC(=C=O)C(F)CCC < CC[C@@]12C(=O)[C@@H]1CC[C@H]2F < C=CCC(F)/C(C=O)=C/C < C=CC(F)/C(=C/C)C(=C)O
0, 27 ± 3, 37 ± 3, 101 ± 3, 103 ± 3, 104 ± 3, 144 ± 3

---

C=C1COC(C)(C)C1 < C#CCOC(C)(C)C < CC(C)(C)OC1=CC1
0, 145 ± 1, 198 ± 1